Loss of methylamine, calculated barrier and reaction energy (gas phase, no zero-point energy; products apart; closed-shell steps only; from a machine-learned potential, ±0.6 kcal/mol)

barrier, reaction energy in kcal/mol
NCS(=O)(=O)O → CN.O=S(=O)=O: 71.7, 29.2
CCC(S)CN → CCC=S.CN: 75.3, 24.1
CN[C@](C)(O)[C@@H](O)C#CBr → CC(=O)C(O)C#CBr.CN: 37.7, 14.8
CNC(N)C(=O)F → CN.N=CC(=O)F: 54.9, 19.8
C=NPC(C)(/C=C\C)NC → C=NPC(=C)/C=C\C.CN: 72.2, 17.3
C[C@H]1C[C@@H]1[C@H](O)CN → CN.C[C@H]1C[C@@H]1C=O: 96.4, 15.3
CCO[C@H](C)N(C)[C@H](C)N → C/C=N/C(C)OCC.CN: 90.8, 13.0